Calculated reactions, lowest barriers found (gas phase, no zero-point energy; reactants and products apart; closed-shell steps only; ±0.6 kcal/mol)

**C[Si@H](Br)/C=C(/S)[C@@H]1O[C@@H]1F**

| product | reaction energy (kcal/mol) | barrier (kcal/mol) |
|---|---|---|
| C[Si@H](Br)[C@H]1O[C@H](F)C=C1S | -21.9 | 45.2 |
| C[Si@H]1C=C(S)[C@@H]([C@@H](F)Br)O1 | -21.5 | 54.1 |
| C[Si@H](Br)CC(=S)[C@@H]1O[C@@H]1F | -4.9 | 55.4 |
| C[Si@H](Br)[C@H](F)/C(S)=C\C=O | -15.8 | 58.1 |
| C[Si](O)(Br)/C=C(S)\C=C/F | -51.7 | 59.6 |
| C[C@H](F)[C@H]1O[Si@H](Br)C=C1S | -52.5 | 69.9 |

**CC(Cl)=C=NCl.F[C@H]1C[C@H]2CN21**

| product | reaction energy (kcal/mol) | barrier (kcal/mol) |
|---|---|---|
| C[C@@]1(Cl)[C@@H]([C@@]23C[C@H](F)N2C3)N1Cl | -23.1 | 62.4 |

**NSC#CSC(N)Cl**

| product | reaction energy (kcal/mol) | barrier (kcal/mol) |
|---|---|---|
| Cl.N=CSC#CSN | 13.2 | 23.2 |
| N=CCl.NSC=C=S | 6.8 | 32.4 |

**CCC(O)COP**

| product | reaction energy (kcal/mol) | barrier (kcal/mol) |
|---|---|---|
| C=C(O)CC.OP | 12.1 | 74.0 |
| C/C=C/COP.O | 15.3 | 74.6 |
| CC/C=C/OP.O | 14.1 | 76.7 |
| CCCC=O.OP | 7.6 | 78.0 |
| CCC(=O)COP.[H][H] | 24.2 | 92.0 |
| CCC=O.COP | 17.4 | 105.0 |

**CC#CC(CC)OCN**

| product | reaction energy (kcal/mol) | barrier (kcal/mol) |
|---|---|---|
| C=O.CCC=C=C(C)N | 13.9 | 45.5 |
| CC#CC(=O)CC.CN | 6.6 | 68.5 |
| C=C=C=CCC.NCO | 25.9 | 73.2 |
| CCC1C=C(C)NCO1 | -28.9 | 83.0 |

**C=N/C(=N/O)N(C)N**

| product | reaction energy (kcal/mol) | barrier (kcal/mol) |
|---|---|---|
| CN(N)C1=NCN1O | 7.7 | 30.5 |
| C/N=C(/[N-]O)[N+](C)=N | 28.7 | 41.2 |
| C=N/C(N=O)=N\C.N | 7.7 | 42.1 |
| C=[N+](N)/C(=N\C)[N-]O | 40.0 | 44.0 |